Lowest calculated barriers found (gas phase, no zero-point energy; reactants and products apart; closed-shell steps only; from a machine-learned potential)

# CCB1CCC(S)=C1Cl

| product | barrier (eV) | reaction energy (eV) |
|---|---|---|
| C=C.SC1=C(Cl)BCC1 | 1.91 ± 0.03 | 1.60 ± 0.03 |
| CCB(CC)C(Cl)=C=S | 3.13 ± 0.03 | 1.09 ± 0.03 |

# C=CN(C)PC.NC1C(F)=C1Cl

| product | barrier (eV) | reaction energy (eV) |
|---|---|---|
| CPN(C)[C@H](C)[C@]1(Cl)C(N)=C1F | 1.51 ± 0.04 | -1.40 ± 0.04 |

# C[C@H]1NC[C@@H](N)C1=O

| product | barrier (eV) | reaction energy (eV) |
|---|---|---|
| CC1[NH2+]CC(N)=C1[O-] | 2.61 ± 0.02 | 1.57 ± 0.02 |
| C[C@H]1NC[C@H]2N[C@@]12O | 2.64 ± 0.02 | 0.81 ± 0.02 |
| CC1NCC(N)=C1O | 3.60 ± 0.02 | 0.36 ± 0.02 |
| C/C=N/CC(N)C=O | 3.75 ± 0.02 | 0.59 ± 0.02 |
| C/C=C(\O)C(N)C=N | 3.83 ± 0.09 | 0.59 ± 0.02 |

# CC(S)N(C)F.[O-]B1COC1=[SH+]

| product | barrier (eV) | reaction energy (eV) |
|---|---|---|
| CC(S)[N+](C)(F)B([O-])C1(S)CO1 | 0.60 ± 0.04 | -1.35 ± 0.04 |
| C[C@H](S[C@]1(S)OCB1O)N(C)F | 0.98 ± 0.04 | -1.62 ± 0.04 |